Lowest calculated barriers found (gas phase, electronic energies; reactants and products apart; closed-shell steps only; machine-learned potential)

product, reaction energy, barrier (eV)

# N#CCC[C@H]1CCN[C@H]1CO
N#CCCC(/C=C\O)CCN	0.38 ± 0.03	3.04 ± 0.03
C=C1NCCC1CCC#N.O	0.17 ± 0.03	3.24 ± 0.03
N=C1C[C@H]1[C@H]1CCN[C@H]1CO	1.60 ± 0.03	4.98 ± 0.04

# N/C=N\OCCCl
CC(Cl)O/N=C\N	-0.27 ± 0.02	2.52 ± 0.02
C=CO/N=C\N.Cl	0.70 ± 0.02	2.76 ± 0.02
C=CCl.NCN=O	1.81 ± 0.02	3.01 ± 0.02
C=CCl.N/C=N\O	0.76 ± 0.02	3.17 ± 0.02
CCCl.N=CN=O	1.61 ± 0.02	3.41 ± 0.09
N=C(N)OCCCl	-1.66 ± 0.02	3.79 ± 0.02

# CC(Cl)(Br)OCS
Br.C=C(Cl)OCS	0.99 ± 0.02	1.48 ± 0.02
C=C(Br)OCS.Cl	0.96 ± 0.02	1.90 ± 0.02
CC(=O)Cl.SCBr	-0.14 ± 0.02	1.91 ± 0.02
C=S.CC(O)(Cl)Br	0.74 ± 0.02	2.12 ± 0.02
CC(=O)Br.SCCl	-0.09 ± 0.02	2.15 ± 0.02
SCOC(Cl)CBr	0.05 ± 0.02	3.15 ± 0.02

# C=NC/C(C)=N/CO
C=NCC(C)=N.C=O	0.70 ± 0.02	1.91 ± 0.02
C=NCC(=C)N=C.O	0.74 ± 0.02	2.92 ± 0.02

# O=CC1C=C1.S=NN1CCS1
O=CC1=CC1SNN1CCS1	-0.51 ± 0.03	1.03 ± 0.04

# CC(N)CNS.CC=C=C(C)Br
C/C(Br)=C(/CNS)[C@H](C)[C@H](C)N	-1.34 ± 0.04	3.59 ± 0.04